Calculated reactions, lowest barriers found (gas phase, no zero-point energy; reactants and products apart; closed-shell steps only; from a machine-learned potential)

C/C=C(\CCOC)C(F)CN
  C=N.CC/C(=C\F)CCOC   Ea = 2.36 ± 0.03 eV   energy change +1.23 ± 0.03 eV
  C=N.CC/C(=C/F)CCOC   Ea = 2.51 ± 0.03 eV   energy change +1.14 ± 0.03 eV
  C=CC(=C)C(F)CN.COC   Ea = 3.43 ± 0.09 eV   energy change +1.09 ± 0.03 eV
  C[C@@H]1COCC[C@@H]1[C@@H](F)CN   Ea = 4.50 ± 0.04 eV   energy change -0.92 ± 0.03 eV

* * *

CN1CCC=NC1=O
  CNC/C=C\N=C=O   Ea = 2.32 ± 0.02 eV   energy change +0.68 ± 0.02 eV
  [CH2-][N+]1=C(O)N=CCC1   Ea = 2.33 ± 0.02 eV   energy change +2.13 ± 0.02 eV
  C=NCCCN=C=O   Ea = 2.45 ± 0.02 eV   energy change +0.51 ± 0.02 eV
  C/N=C/CCN=C=O   Ea = 2.50 ± 0.03 eV   energy change +0.30 ± 0.02 eV
  C/N=C/C(C)N=C=O   Ea = 3.52 ± 0.03 eV   energy change +0.27 ± 0.02 eV
  C/N=C/C/C=N\C=O   Ea = 3.80 ± 0.02 eV   energy change +1.13 ± 0.02 eV
  CN1CC=CN=C1O   Ea = 3.88 ± 0.03 eV   energy change +0.25 ± 0.02 eV

* * *

CCCC1(O)CC(=O)O1
  C=C(O)CCC.O=C=O   Ea = 1.21 ± 0.02 eV   energy change -0.35 ± 0.02 eV
  C=C=O.CCCC(=O)O   Ea = 1.91 ± 0.02 eV   energy change +0.57 ± 0.02 eV

* * *

CC(NCN)C(=O)CS
  C[C@@H]1NCN[C@@]1(O)CS   Ea = 1.55 ± 0.03 eV   energy change -0.20 ± 0.03 eV
  C=NC(C)C(=O)CS.N   Ea = 2.37 ± 0.03 eV   energy change +0.75 ± 0.03 eV
  C=N.CC(N)C(=O)CS   Ea = 2.62 ± 0.03 eV   energy change +0.91 ± 0.03 eV
  CC(NCN)/C(O)=C\S   Ea = 3.01 ± 0.03 eV   energy change +0.35 ± 0.03 eV
  CC1NCNC1=O.CS   Ea = 3.05 ± 0.03 eV   energy change -0.18 ± 0.03 eV
  CCNCN.O=C1CS1   Ea = 3.19 ± 0.03 eV   energy change +1.33 ± 0.03 eV
  C=S.CC(C=O)NCN   Ea = 5.17 ± 0.03 eV   energy change +1.47 ± 0.03 eV

* * *

C=C=NC(C)=N.S=C1CCC=N1
  C=C=N/C(C)=[NH+]\C1CCC([S-])=N1   Ea = 0.58 ± 0.04 eV   energy change +0.50 ± 0.04 eV
  C=C=NC(=C)NC1CCC(=S)N1   Ea = 1.26 ± 0.04 eV   energy change -1.04 ± 0.04 eV

* * *

CCSC(S)(CC)COCN
  C=N.CCSC(S)(CC)CO   Ea = 2.49 ± 0.03 eV   energy change +0.85 ± 0.03 eV
  C/C=C(\COCN)SCC.S   Ea = 2.69 ± 0.03 eV   energy change +0.94 ± 0.03 eV
  C=N.CCSC(S)(C=O)CC.[H][H]   Ea = 3.18 ± 0.03 eV   energy change +1.90 ± 0.03 eV
  CC.CCSC(=S)COCN   Ea = 3.64 ± 0.03 eV   energy change +0.60 ± 0.03 eV